Calculated barriers (gas phase, no zero-point energy; machine-learned potential, ±0.5 kcal/mol)

Start: S=C1COC2=C1C2
→ O=C1C/C1=C1/CS1: barrier 22.5 kcal/mol
→ SC1=C2C=C2OC1: barrier 56.3 kcal/mol